Calculated barriers (gas phase, no zero-point energy; relative to separate molecules; closed-shell steps only; from a machine-learned potential)

reaction, barrier (kcal/mol)
C[C@@]12CN=C[C@]1(F)CN2 -> C=C(F)/C=N\CC(C)=N | 53.1 ± 0.6
C[C@@]12CN=C[C@]1(F)CN2 -> C=C1CN=CC1(F)CN | 70.0 ± 0.6
C[C@@]12CN=C[C@]1(F)CN2 -> CC12CN=CC1=CN2.F | 74.5 ± 0.7
C[C@@]12CN=C[C@]1(F)CN2 -> C/N=C\C1(F)CN=C1C | 102.7 ± 0.7
CC[C@@H](F)[C@@]1(C)CCO1 -> C=C(C)C(F)CC.C=O | 61.7 ± 0.7
CC[C@@H](F)[C@@]1(C)CCO1 -> CC[C@@H](F)[C@@]1(C)[CH-]C[OH+]1 | 93.3 ± 0.6
C=NC(C)(C#N)CCl -> C#N.CC(=C=N)CCl | 57.8 ± 0.6
C=NC(C)(C#N)CCl -> C=C(C#N)CCl.C=N | 73.0 ± 0.6
C=NC(C)(C#N)CCl -> C=NCC(C)(Cl)C#N | 76.5 ± 0.6
CC1CN=C=C1N(C)C -> C[C@@H]1C[C@@]1(C#N)N(C)C | 27.1 ± 2.1
CC1CN=C=C1N(C)C -> C/N=C1/C(C)=NCC1C | 43.0 ± 0.7
CC1(Br)CCOCC1=N -> Br.C=C1CCOCC1=N | 46.6 ± 0.6
CC1(Br)CCOCC1=N -> Br.CC1=CCOCC1=N | 52.5 ± 0.6
CC1(Br)CCOCC1=N -> N=C1COCCC1CBr | 65.1 ± 0.6
CC1(Br)CCOCC1=N -> C=C(N)C(C)(Br)CC=O | 66.8 ± 0.7
CC1(Br)CCOCC1=N -> C=CC(C)(Br)C(=N)CO | 75.5 ± 0.6
CC1(Br)CCOCC1=N -> CC(Br)CCOCC#N | 98.6 ± 0.7
CC1(Br)CCOCC1=N -> COCCC(C)(Br)C#N | 101.5 ± 0.7
CC(=C(N)N)C(C)Cl -> C/C=C(/C)C(N)=[NH2+].[Cl-] | 11.0 ± 0.6
CC(=C(N)N)C(C)Cl -> C/C(=C(/[NH-])[NH3+])C(C)Cl | 53.1 ± 0.6
CC(=C(N)N)C(C)Cl -> C.C/C(=C\Cl)C(=N)N | 67.9 ± 0.6
CC(=C(N)N)C(C)Cl -> C[C@H](C(=N)N)[C@@H](C)Cl | 78.2 ± 0.6
CB1NS1.CC#CN(C)S -> CB(CC#CN(C)S)NS | 29.4 ± 0.7
CB1NS1.CC#CN(C)S -> C/C=C(\N(C)S)N1SB1C | 29.9 ± 0.7
C=C1[C@@H](O)[C@@H](C)CC[C@@H]1O -> C=C(C=O)[C@@H](O)[C@@H](C)CC | 89.2 ± 0.5
C=C1[C@@H](O)[C@@H](C)CC[C@@H]1O -> C=C(C=O)C(O)CCCC | 90.7 ± 0.4
C=C1[C@@H](O)[C@@H](C)CC[C@@H]1O -> C=C[C@@H](O)[C@@H](C)CCC=O | 92.8 ± 0.4
C=C1[C@@H](O)[C@@H](C)CC[C@@H]1O -> C=C(O)C(=C)C(O)C(C)C | 99.8 ± 2.0